Easiest reactions found, calculated (gas phase, no zero-point energy; reactants and products apart; closed-shell steps only; ±2 kJ/mol)

**C=C/N=N/N.O[C@@]12C[C@@H]1NN2**
1. C/C=N\N(N)[C@@H]1[C@@H]2NN[C@@]21O; reaction energy 2 kJ/mol, activation energy 225 kJ/mol
2. C/C=N\N(N)[C@]12C[C@@]1(O)NN2; reaction energy -39 kJ/mol, activation energy 237 kJ/mol
3. NN/N=C\C[C@H]1[C@@H]2NN[C@]12O; reaction energy -47 kJ/mol, activation energy 242 kJ/mol

**O=C(O)C(=O)Cc1ccccc1**
1. O=C1OC1(O)Cc1ccccc1; reaction energy 121 kJ/mol, activation energy 154 kJ/mol
2. O=C1CC2(C=CC=CC2)OC1=O; reaction energy 128 kJ/mol, activation energy 269 kJ/mol
3. O=C1CC2=C[C@@H]3C=C[C@H]2[C@@]1(O)O3; reaction energy 270 kJ/mol, activation energy 307 kJ/mol
4. O=C(O)/C(O)=C/c1ccccc1; reaction energy -3 kJ/mol, activation energy 326 kJ/mol
5. O=C=O.O=CCc1ccccc1; reaction energy -17 kJ/mol, activation energy 333 kJ/mol
6. O=C1C[C@@H]2C=CC=C[C@H]2OC1=O; reaction energy 145 kJ/mol, activation energy 334 kJ/mol
7. O=C(O)C(=O)/C=C1/C=CC=CC1; reaction energy 115 kJ/mol, activation energy 381 kJ/mol
8. OC(O)=C1Cc2ccccc2O1; reaction energy 101 kJ/mol, activation energy 411 kJ/mol